Calculated reaction path (electronic energies, gas phase; ±0.8 kcal/mol)

CC/C(CBr)=C(/O)C(C)(C)F → Br.C=C(CC)C(=O)C(C)(C)F (loss of hydrogen bromide)

25
reactant, positions in Å
C -1.70 0.21 -2.06
C -0.17 0.10 -2.02
C 0.43 0.79 -0.82
C 0.85 2.20 -1.01
Br -0.39 3.52 -0.18
C 0.55 0.27 0.42
O 0.98 1.03 1.48
C 0.24 -1.11 0.94
C -0.97 -1.08 1.85
C 1.45 -1.72 1.61
F -0.09 -1.95 -0.13
H -2.02 1.25 -2.00
H -2.09 -0.22 -2.98
H -2.13 -0.33 -1.22
H 0.25 0.57 -2.91
H 0.12 -0.95 -2.05
H 0.87 2.49 -2.06
H 1.81 2.43 -0.54
H 0.73 1.95 1.34
H -1.84 -0.70 1.32
H -1.19 -2.09 2.20
H -0.78 -0.44 2.71
H 1.76 -1.11 2.45
H 1.20 -2.72 1.96
H 2.27 -1.79 0.90

25
transition state, 16.4 kcal/mol above the reactant
C -1.74 0.13 -1.89
C -0.23 0.06 -2.10
C 0.54 0.71 -0.98
C 1.22 1.88 -1.19
Br -0.23 3.75 0.28
C 0.49 0.30 0.39
O 0.68 1.16 1.32
C 0.23 -1.09 0.92
C -1.01 -1.11 1.80
C 1.47 -1.57 1.65
F 0.02 -1.95 -0.15
H -2.06 1.16 -1.73
H -2.27 -0.27 -2.76
H -2.05 -0.46 -1.03
H 0.03 0.58 -3.02
H 0.08 -0.98 -2.22
H 1.23 2.34 -2.17
H 1.91 2.27 -0.46
H 0.44 2.16 1.00
H -1.88 -0.78 1.24
H -1.17 -2.13 2.15
H -0.87 -0.45 2.65
H 1.69 -0.92 2.49
H 1.29 -2.58 2.02
H 2.32 -1.59 0.98

25
product, 4.7 kcal/mol relative to the reactant
C -1.82 0.37 -1.74
C -0.35 0.12 -2.08
C 0.56 0.65 -1.00
C 1.56 1.50 -1.25
Br -0.59 4.20 0.40
C 0.35 0.29 0.43
O 0.35 1.14 1.30
C 0.26 -1.17 0.89
C -0.92 -1.38 1.81
C 1.58 -1.53 1.54
F 0.10 -2.00 -0.22
H -2.01 1.42 -1.56
H -2.46 0.03 -2.55
H -2.12 -0.19 -0.84
H -0.10 0.63 -3.00
H -0.18 -0.94 -2.23
H 1.79 1.81 -2.26
H 2.18 1.88 -0.45
H -0.09 2.91 0.80
H -1.86 -1.18 1.29
H -0.93 -2.40 2.17
H -0.85 -0.70 2.66
H 1.75 -0.90 2.41
H 1.55 -2.57 1.85
H 2.40 -1.40 0.84

Changing bonds at start, saddle and product (Å; atoms numbered as listed): C4–Br5 1.99, 2.79, 3.83; O7–H19 0.97, 1.08, 1.89; Br5–H19 2.44, 1.87, 1.43